Isomers, calculated energies in kcal/mol (electronic energies, gas phase; best shapes found)

Sc1ccc[nH]1  0.0
S=C1CC=CN1  3.5 ± 0.4
S=C1C=CNC1  10.7 ± 0.4
SC1C=CC=N1  17.5 ± 0.4
C1=C[C@@H]2S[C@@H]2N1  19.2 ± 0.4

CCCC1(C)NCCO1  0.0
CCC/C(C)=N\CCO  6.1 ± 0.6
C=C(CCC)NCCO  11.0 ± 0.6

NCOC1=NS/C(=N\N)C1  0.0
NCOC1(N=S)C/C1=N/N  70.4 ± 2.1
NCO/C(CC#[N+]N)=N/[S-]  74.7 ± 2.1
NCO/C(CC#[N+]N)=N\[S-]  76.0 ± 2.1

CC1(C)SC1(F)C=O  0.0
C=C(C)C(F)(S)C=O  5.2 ± 0.6
C=C1C[C@@H](O)[C@@]1(F)S  13.7 ± 0.6
C=C1C[C@@H](O)[C@]1(F)S  16.5 ± 0.6

CSCC(=O)C(N)NO  0.0
CSC/C(O)=C(\N)NO  10.5 ± 0.6
CSC[C@@]1(O)ON[C@H]1N  11.0 ± 0.6

C/C=C\C1=NCC1  0.0
C=C/C=C1\CCN1  2.6 ± 0.6
C=C/C=C1/CCN1  2.7 ± 0.6
C1=CC2(C1)CCN2  17.7 ± 0.6
NCCC1=CC=C1  43.5 ± 0.6

C=C[C@@H](O)[C@@H](C)N  0.0
C[C@H]1N[C@H](C)C1O  7.1 ± 0.5
C[C@@H]1O[C@H]1[C@@H](C)N  8.6 ± 0.5

C=C/C(Cl)=C(\C)F  0.0
CC1=C(Cl)C(F)C1  4.8 ± 0.5
CC1(F)CC=C1Cl  5.2 ± 0.5
CC1(CF)C=C1Cl  36.8 ± 0.5

CC1=C2CCC2OC1=O  0.0
C[C@@]12C(=O)O[C@H]3C[C@@H]1[C@H]32  1.8 ± 0.4
CC(=C=O)C1CCC1=O  11.3 ± 0.4
CC(=C=O)C1=CCC1O  24.5 ± 0.4
CC1=C(O)OC2=C1CC2  28.3 ± 0.4
CC1=C(O)OC2CC=C12  33.7 ± 0.4
CC(=C=O)[C@@]12CC[C@@H]1O2  38.8 ± 0.4

NC1(C2=C(O)OCO2)PCS1  0.0
NC1(C(=C=O)OCO)PCS1  12.8 ± 0.8
N=C(PCS)C(=C=O)OCO  14.0 ± 0.8